Isomers, calculated energies in kcal/mol (gas phase, electronic energies; best shapes found; from a machine-learned potential, ±0.7 kcal/mol)

isomer,energy
CCC(C)C(=O)N(O)CC,0
CC/C(C)=C(\O)N(O)CC,23
CCC(C)C(=O)[NH+]([O-])CC,30

---

isomer,energy
C[C@@H]1CC[C@@H](CN)[SiH2]1,0
C[C@@H]1CNC[C@H](C)[SiH2]1,1
CC1CNC(C)(C)[SiH2]1,5
C=C(C)[SiH2]C(C)CN,13

---

isomer,energy
CCC(C)(C)CCN=C=O,0
CCC(C)(C)C1CNC1=O,5
CCC(C)(C)C1CN=C1O,21
CCC(C)(C)C(=C=O)CN,23
CCC(C)(C)C1=C(O)NC1,36